Isomers, calculated energies in kcal/mol (gas phase, electronic energies; best shapes found; ±0.6 kcal/mol)

| isomer | energy |
|---|---|
| CC1=CS[Si@H](O)[C@H]1C | 0 |
| C=C(C=S)C(C)[SiH2]O | 42 |
| CC(=C=S)C(C)[SiH2]O | 46 |
| C[C@@H]1[Si@H](O)[C@@]1(C)C=S | 51 |

| isomer | energy |
|---|---|
| C=C(N)C(N)C(C)=O | 0 |
| C=C(O)C(N)C(C)=N | 7 |
| C=C(O)[C@@H]1N[C@@]1(C)N | 25 |